Computed activation energies (gas phase, no zero-point energy; from a machine-learned potential, ±0.8 kcal/mol)

CC#CC1=NC=C(N)CC1=O
* CC#CC1N=CC(N)=CC1=O, Ea = 44.6 kcal/mol
* CC#CC1=NCC(=N)CC1=O, Ea = 65.3 kcal/mol
* CC#CC1N=CC(=N)CC1=O, Ea = 68.1 kcal/mol

---

C[C@@H](F)O[C@](Cl)(Br)[C@H](C)O
* C/C(O)=C(\Br)OC(C)F.Cl, Ea = 46.7 kcal/mol
* CC(F)Cl.CC(O)C(=O)Br, Ea = 53.7 kcal/mol
* C=CO[C@](Cl)(Br)[C@H](C)O.F, Ea = 62.6 kcal/mol
* C[C@@H](F)O[C@](C)(Cl)[C@H](O)Br, Ea = 62.7 kcal/mol
* C=CF.C[C@H](O)[C@@](O)(Cl)Br, Ea = 66.4 kcal/mol
* C[C@@H](F)O[C@@](C)(Br)C=O.Cl, Ea = 69.0 kcal/mol
* C=C[C@@](Cl)(Br)O[C@@H](C)F.O, Ea = 74.1 kcal/mol

---

COC(S)OC1(OC)OCO1
* C=O.COC(=O)OC(S)OC, Ea = 23.5 kcal/mol
* CO.COC1(OC=S)OCO1, Ea = 38.6 kcal/mol
* COC1(O)OCO1.COC=S, Ea = 42.2 kcal/mol
* COC1(OC)OCO1.O=CS, Ea = 81.6 kcal/mol